Calculated relative energies of isomers, kcal/mol (gas phase, no zero-point energy; best shapes found)

isomer,energy
N=C1C(Cl)=C(OC=O)C1SN,0.0
N=C(OC=O)C(Cl)=C=CSN,0.2 ± 0.8
N=C=C(Cl)/C(=C\SN)OC=O,8.3 ± 0.8

isomer,energy
O=P(O)(O)OC(CO)c1ccco1,0.0
OP1(O)(O)OCC(c2ccco2)O1,9.8 ± 0.9
O=P(O)(O)O[C@@H]1CO[C@@H]2C=CO[C@H]21,33.1 ± 0.9
O=P(O)(O)O[C@@H]1[C@H](O)[C@@]12C=CCO2,34.6 ± 0.9

isomer,energy
O=COC1CCC1,0.0
C1O[C@H]2CC[C@H]2O1,17.0 ± 0.3
C=CC1COCO1,17.4 ± 0.3
OCOC1C=CC1,31.3 ± 0.3
CCC1[CH-][O+]=CO1,59.7 ± 2.0